[1,3] hydrogen shift, calculated reaction energy and barrier (gas phase, electronic energies; closed-shell steps only; machine-learned potential)

reaction energy, barrier in kJ/mol
C=C1[SiH2]COC1=O>>CC1=[SiH]COC1=O  +60 ± 2  361 ± 9
NC(CO)NC=O>>NC(CO)/N=C/O  +50 ± 2  214 ± 2
NCC(=O)CSBr>>NC/C(O)=C/SBr  +14 ± 2  252 ± 2
CNC1=C(S)OCCN1C>>CNC1=C([S-])[OH+]CCN1C  +184 ± 3  196 ± 3
C[BH2-]OC1=[NH+]C(=O)C(Br)=C1>>C[BH2-]/[O+]=C1/C=C(Br)C(O)=N1  +107 ± 3  266 ± 3
O=NC1(O)CC(=O)SC1=O>>O=NC1(O)C=C(O)SC1=O  +71 ± 3  314 ± 3